Lowest calculated barriers found (gas phase, electronic energies; products apart; from a machine-learned potential, ±0.8 kcal/mol)

Start: C=N[C@H](C=O)[C@@](N)(CC)N=C
1. C=N/C=C/O.C=NC(=N)CC; barrier 33 kcal/mol; ΔE = 20 kcal/mol
2. C=N/C=C\OC/N=C(/N)CC; barrier 35 kcal/mol; ΔE = 2 kcal/mol  ([3,3] sigmatropic shift)
3. C/N=C/C=O.C=NC(=N)CC; barrier 48 kcal/mol; ΔE = 12 kcal/mol
4. C=C.C=NC(C=O)/C(N)=N/C; barrier 53 kcal/mol; ΔE = 14 kcal/mol  (loss of ethylene)
5. C=NC(N)(CC)C1=NCOC1; barrier 54 kcal/mol; ΔE = -11 kcal/mol
6. C=N[C@@]1(CC)NCN[C@@H]1C=O; barrier 57 kcal/mol; ΔE = -11 kcal/mol
7. C=N.C=NC(C=O)C(=N)CC; barrier 64 kcal/mol; ΔE = 19 kcal/mol
8. C=N[C@]1(N)CCCN[C@@H]1C=O; barrier 102 kcal/mol; ΔE = -20 kcal/mol
9. C=NC(=N)C(C=O)N=C.CC; barrier 104 kcal/mol; ΔE = 15 kcal/mol  (loss of ethane)